Calculated reactions, lowest barriers found (gas phase, electronic energies; products apart)

# CC[C@H]1C(=S)[C@H]2CNCN12
* C1=NCNC1.CCC=C=S, ΔE = 15.4 ± 0.7 kcal/mol; Ea = 40.0 ± 0.7 kcal/mol  (retro-[2+2] cycloaddition)

---

# C[C@]1(C(=O)Br)S[C@@H]1Cl
* C/C(=C\Cl)SBr.[C-]#[O+], ΔE = 7.5 ± 0.6 kcal/mol; Ea = 50.8 ± 0.6 kcal/mol  (loss of carbon monoxide)
* CC(Cl)(C=S)C(=O)Br, ΔE = 4.6 ± 0.6 kcal/mol; Ea = 54.2 ± 0.6 kcal/mol
* C/C(C(=O)Br)=C(/S)Cl, ΔE = -0.2 ± 0.6 kcal/mol; Ea = 56.7 ± 2.1 kcal/mol
* C=C(C(=O)Br)C(S)Cl, ΔE = 3.8 ± 0.6 kcal/mol; Ea = 58.4 ± 2.1 kcal/mol
* C/C(=C\SCl)C(=O)Br, ΔE = -0.1 ± 0.6 kcal/mol; Ea = 59.9 ± 2.1 kcal/mol
* CC12[C-](Cl)[S+]1C2(O)Br, ΔE = 66.0 ± 0.6 kcal/mol; Ea = 67.2 ± 0.6 kcal/mol